Retro-[2+2] cycloaddition: 10 computed examples (electronic energies, gas phase; products apart; closed-shell steps only)

(reaction energy, barrier; kJ/mol)
- O=C1PCC1Cl → C=CCl.O=C=P: 78 ± 2, 228 ± 2
- C[C@@H]1OC(C)(C)[C@H]1O → CC(C)=CO.CC=O: 39 ± 1, 254 ± 2
- COC(=O)C1(F)CON1C → C/N=C(\F)C(=O)OC.C=O: -109 ± 3, 150 ± 9
- C=C1CO[C@@]1(F)[C@@H](C)OCBr → C=C=C.CC(OCBr)C(=O)F: 31 ± 3, 300 ± 3
- CCC1(C)OC(=S)C1(C)C → CC(C)=C=S.CCC(C)=O: 97 ± 3, 226 ± 3
- NN[C@@H]1C[C@@](S)(CO)O1 → C=C(S)CO.NNC=O: -7 ± 3, 201 ± 3
- FC[C@@H]1OC[C@@]1(S)CBr → C=O.FC/C=C(\S)CBr: 43 ± 3, 284 ± 3
- C=C(N)C1(N(F)S)CON1C → C=C(N)/C(=N/C)N(F)S.C=O: -111 ± 3, 166 ± 9
- CC(C)=C1NCC1=O → C=N.CC(C)=C=C=O: 148 ± 2, 288 ± 2
- CCCC1(CC)OOP1N → CCCC(=O)CC.NP=O: -300 ± 3, 85 ± 9